Loss of acetaldehyde, calculated reaction energy (gas phase, electronic energies; products apart; closed-shell steps only; machine-learned potential)

reaction energy in kcal/mol
CC(O)N1CCC/C1=N\Br | BrNC1=NCCC1.CC=O | 24 ± 1
C=CO[C@@](N)(C=O)[C@H](C)CN | CC(CN)C(=N)C=O.CC=O | -2 ± 1
C=CO[C@@](N)(C=O)[C@H](C)CN | C/C(CN)=C(/N)C=O.CC=O | -4 ± 1
C/C=C(/C#CO)CC(C)O | C=C(C#CO)CC.CC=O | 16 ± 1
C=COC1(C)N=NCO1 | C=C1N=NCO1.CC=O | 10 ± 1
CCN(C(C)O)C(O)(F)F | CC=O.CCNC(O)(F)F | 12 ± 1
CC(O)N1CCC/C1=N\Br | Br/N=C1\CCCN1.CC=O | 17 ± 1
CC(=O)C1CSCS1 | C1=CSCS1.CC=O | 28 ± 1
CC(=O)N(S)C(=O)ON | CC=O.NOC(=O)N=S | 53 ± 2
C[C@@H](F)O[C@@H](CF)[C@H](F)S | CC=O.FC[C@H](F)[C@H](F)S | 14 ± 1
C=C/C(=C/C)[C@@H](S)[C@@H](C)O | C=C/C(=C/C)CS.CC=O | 14 ± 1
C[BH-]1C(C(C)O)[O+]1C | CC=O.C[BH-]1C[O+]1C | 17 ± 1